Easiest reactions found, calculated (gas phase, electronic energies; relative to separate molecules; products apart, ions in contact)

Start: Br.CC#CCOCOC

| product | barrier (kJ/mol) | reaction energy (kJ/mol) |
|---|---|---|
| COCOC/C=C(\C)Br | 144 ± 3 | -120 ± 3 |
| C/C=C(/Br)COCOC | 159 ± 3 | -117 ± 3 |
| CC#CCBr.COCO | 197 ± 3 | -20 ± 3 |
| CBr.CC#CCOCO | 236 ± 3 | -22 ± 3 |

* * *

Start: Br.COCOCC1CC1

| product | barrier (kJ/mol) | reaction energy (kJ/mol) |
|---|---|---|
| COCOCC(C)CBr | 194 ± 3 | -108 ± 3 |

* * *

Start: Br.COCOCCF

| product | barrier (kJ/mol) | reaction energy (kJ/mol) |
|---|---|---|
| COCBr.OCCF | 111 ± 2 | -11 ± 2 |
| COC(Br)OCCF.[H][H] | 198 ± 2 | 64 ± 2 |
| COCO.FCCBr | 210 ± 2 | -26 ± 2 |
| COCOCCBr.F | 218 ± 2 | -30 ± 2 |

* * *

Start: Br.CCCOCOC

| product | barrier (kJ/mol) | reaction energy (kJ/mol) |
|---|---|---|
| CCCO.COCBr | 117 ± 2 | -3 ± 2 |
| CCCOCOCBr.[H][H] | 258 ± 2 | 62 ± 2 |
| COCOCCCBr.[H][H] | 387 ± 2 | 69 ± 2 |

* * *

Start: Br.COCOCF

| product | barrier (kJ/mol) | reaction energy (kJ/mol) |
|---|---|---|
| COCBr.OCF | 105 ± 2 | 8 ± 2 |
| COCOCBr.F | 132 ± 2 | -7 ± 2 |
| COCO.FCBr | 237 ± 2 | 16 ± 2 |
| COC(Br)OCF.[H][H] | 244 ± 2 | 69 ± 2 |
| C=[O+]CF.CO.[Br-] | 293 ± 9 | 274 ± 9 |

* * *

Start: Br.C=CCOCOC

| product | barrier (kJ/mol) | reaction energy (kJ/mol) |
|---|---|---|
| COCOCC(C)Br | 155 ± 2 | -86 ± 2 |
| COCOCCCBr | 167 ± 2 | -87 ± 2 |